Computed reactions, easiest found (electronic energies, gas phase; products apart; ±3 kJ/mol)

product, reaction energy, barrier (kJ/mol)

Reactions of CCC[C@@H](C)[C@H](Cl)CC
CC/C=C(/C)CCC.Cl	77	222  (loss of hydrogen chloride)
CCC[C@@H](CC)[C@@H](C)Cl	9	291